Computed reactions, easiest found (electronic energies, gas phase; ±0.6 kcal/mol)

reaction, reaction energy, barrier (kcal/mol)
C[C@]12C=CO[C@@]1(Cl)N2>>CC1(Cl)C=COC1=N  -24  23
C[C@]12C=CO[C@@]1(Cl)N2>>C/C(=C/C=O)C(=N)Cl  -17  28
C[C@]12C=CO[C@@]1(Cl)N2>>CC1=CCOC(Cl)=N1  -20  48
C[C@]12C=CO[C@@]1(Cl)N2>>CC1C=COC(Cl)=N1  -18  61